Isomers by computed energy, kJ/mol (gas phase, no zero-point energy; best shapes found; ±2 kJ/mol)

C=C(C(=O)F)C(C)O < C[C@@H]1OC(=O)[C@]1(C)F < CC(O)/C(F)=C\C=O < C[C@H](O)[C@]1(F)CC1=O < C[C@@H]1O[C@@]2(O)C[C@@]12F
0, 8, 71, 183, 205

C[C@H]1C[C@@H](N(C)CN)C1=S < CC1=C(S)C(N(C)CN)C1 < C=CCC(C=S)N(C)CN
0, 16, 23

CC(F)(CN)C(=S)C#CCN < C=C=C1[C@H](N)[C@@](C)(F)[C@@H]1SN < C=C=C=C(SN)C(C)(F)CN
0, 29, 43

C=C1SSC1=N < S=C1CNC1=S < S=C1N[C@H]2S[C@@H]12 < S=C1CN=C1S < S=C1N2CC12S
0, 31, 60, 67, 160

C=CC(=C=O)C(=O)F < C=C(C=C=O)C(=O)F < O=C=C1CC1C(=O)F < O=C(F)[C@]12C[C@H]1C2=O < O=CC1=C(C(=O)F)C1 < O=C(F)C12CC1=C2O
0, 1, 91, 123, 170, 272

CC1=C(C)C(Br)COC1 < C=C(C)/C(C)=C(/Br)CO < C=C(Br)/C(C)=C(/C)CO
0, 57, 63